[R]CC(=O)F with hydroxylamine: calculated barriers against R (gas phase, electronic energies; reactants and products apart; lowest routes found; from a machine-learned potential, ±0.6 kcal/mol)

R = difluoromethyl: NO.O=C(F)CC(F)F → F.NOC(=O)CC(F)F

| R | barrier (kcal/mol) | reaction energy (kcal/mol) |
|---|---|---|
| methyl | 27.7 | -7.3 |
| vinyl | 28.1 | -7.9 |
| chloro | 28.6 | -8.2 |
| dihydroxyboryl | 29.3 | -7.7 |
| methoxymethyl | 29.4 | -8.3 |
| dimethylamino | 30.4 | -7.8 |
| hydroxymethyl | 30.5 | -6.3 |
| mercapto | 31.4 | -8.8 |
| difluoromethyl | 32.1 | -9.1 |
| chloromethyl | 32.7 | -8.4 |
| 2-hydroxyethyl | 32.9 | -7.4 |
| formyl | 33.2 | -8.9 |
| allyl | 34.6 | -7.7 |
| trifluoromethyl | 35.9 | -8.8 |
| carboxymethyl | 36.6 | -8.4 |